Lowest calculated barriers found (gas phase, electronic energies; reactants and products apart; closed-shell steps only)

{"reactant": "C[C@@H](SO)[C@@](N)([SiH3])S", "reactions_kcal_mol": [{"product": "C[C@@H](SO)[C@@]([NH3+])([SiH3])[S-]", "barrier": 28, "reaction_energy": 11, "error": 1, "type": "[1,3] hydrogen shift"}]}

* * *

{"reactant": "C[C@@H]1CCC[C@H]1C#CC=S", "reactions_kcal_mol": [{"product": "CC1CCC/C1=C/C1=CS1", "barrier": 61, "reaction_energy": 13, "error": 1}, {"product": "C[C@]12CCC[C@H]1C2=C=CS", "barrier": 64, "reaction_energy": 18, "error": 2}]}

* * *

{"reactant": "C=CC=C.FCC1CN1", "reactions_kcal_mol": [{"product": "C=CC(C)[NH+]1C[C-]1CF", "barrier": 53, "reaction_energy": 23, "error": 1, "type": "addition"}, {"product": "C/C=C\\C[C@@H](F)[C@H]1CN1", "barrier": 54, "reaction_energy": -25, "error": 2, "type": "addition"}, {"product": "C/C=C\\CC1(CF)CN1", "barrier": 56, "reaction_energy": -25, "error": 1, "type": "addition"}, {"product": "C=C[C@@H](C)[C@@H](F)[C@@H]1CN1", "barrier": 56, "reaction_energy": -24, "error": 2, "type": "addition"}, {"product": "C/C=C\\C[C@@H]1N[C@H]1CF", "barrier": 59, "reaction_energy": -25, "error": 1, "type": "addition"}]}

* * *

{"reactant": "O=CO.OC1CN1", "reactions_kcal_mol": [{"product": "OC(O)N1CC1O", "barrier": 37, "reaction_energy": -2, "error": 1, "type": "addition"}, {"product": "O.O=CN1CC1O", "barrier": 40, "reaction_energy": 2, "error": 1}, {"product": "O.O=COC1CN1", "barrier": 41, "reaction_energy": 1, "error": 1}, {"product": "O.OC1CN1.[C-]#[O+]", "barrier": 50, "reaction_energy": 9, "error": 1, "type": "loss of water"}]}

* * *

{"reactant": "C=C=C1C=C(ONS)CC1", "reactions_kcal_mol": [{"product": "C=C=C1C=C(O)CC1.N=S", "barrier": 45, "reaction_energy": -4, "error": 2}, {"product": "C=CC1=CC(ONS)=CC1", "barrier": 73, "reaction_energy": -15, "error": 1, "type": "[1,5] hydrogen shift"}]}

* * *

{"reactant": "FC/C=C1/CCOC1", "reactions_kcal_mol": [{"product": "C=C(CC=O)CCF", "barrier": 74, "reaction_energy": -4, "error": 2}, {"product": "C=C=C1CCOC1.F", "barrier": 75, "reaction_energy": 22, "error": 1, "type": "loss of hydrogen fluoride"}, {"product": "C=C/C(=C/CF)CO", "barrier": 79, "reaction_energy": 7, "error": 1}]}